Computed reactions, easiest found (gas phase, electronic energies; machine-learned potential, ±0.6 kcal/mol)

reactant: C=C(O)CO/C=N/S
product: O=C1COC(NS)C1
barrier: 38.6 kcal/mol
reaction energy: -15.6 kcal/mol

reactant: C=C(O)CO/C=N/S
product: C=C1COC(NS)O1
barrier: 39.7 kcal/mol
reaction energy: -3.1 kcal/mol

reactant: C=C(O)CO/C=N/S
product: C=C(O)CN(S)C=O
barrier: 40.9 kcal/mol
reaction energy: -14.8 kcal/mol

reactant: C=C(O)CO/C=N/S
product: CC(=O)CO/C=N/S
barrier: 60.9 kcal/mol
reaction energy: -9.2 kcal/mol

reactant: C=C(O)CO/C=N/S
product: O=C1COCN(S)C1
barrier: 66.8 kcal/mol
reaction energy: -4.3 kcal/mol

reactant: C=C(O)CO/C=N/S
product: OC1=COC(NS)C1
barrier: 67.1 kcal/mol
reaction energy: -3.0 kcal/mol

reactant: C=C(O)CO/C=N/S
product: C=C(CO)O/C=N/S
barrier: 70.8 kcal/mol
reaction energy: 6.8 kcal/mol